[R]COC(=O)OC with chloride (substitution at carbon): computed barriers for 9 substituents R (gas phase, electronic energies; relative to the pair in contact; products in contact; lowest routes found; from a machine-learned potential, ±0.6 kcal/mol)

R = vinyl: C=CCOC(=O)OC.[Cl-] → C=CCCl.COC(=O)[O-]

R,barrier / kcal/mol,reaction energy / kcal/mol
H,19.4,4.2
methyl,21.6,3.6
propargyl,22.7,2.8
vinyl,23.0,5.7
2-thienyl,23.8,7.3
isopropyl,23.9,7.7
hydroxymethyl,24.2,9.7
aminomethyl,25.1,7.4
bromo,30.3,7.9